Loss of propene: 11 computed examples (gas phase, no zero-point energy; products apart; closed-shell steps only; machine-learned potential, ±2 kJ/mol)

(barrier, reaction energy; kJ/mol)
CCCOC(C)(C)C=C1CC1 | C=CC.CC(C)(O)C=C1CC1 | 306 | 61
C=CC[C@]1(C)C[C@@]1(C)O | C=C1CC1(C)O.C=CC | 291 | 151
CCCO/C(Br)=N/C | C=CC.CNC(=O)Br | 181 | -6
CC(C)C(O)C(=O)Cl | C=CC.O/C=C(\O)Cl | 266 | 192
C=CC[C@]1(C)N[C@@H]1C | C=CC.CC1=NC1C | 243 | 113
C=CCP(C)CO | C/P=C/O.C=CC | 202 | 93
C=CCP(C)CO | C=CC.C=PCO | 196 | 128
C=CCC(O)(O)C(OC)OC | C=CC.COC(OC)C(=O)O | 200 | 31
C=CCC(C)(C)N | C=CC.CC(C)=N | 220 | 66
CCCSC(=O)C(S)S | C=CC.OC(=S)C(S)S | 234 | 123
CNPC(C)(C)C(C)C | C=CC.CNPC(C)C | 440 | 89